Calculated start, saddle point and product (gas phase, no zero-point energy; from a machine-learned potential, ±0.02 eV)

C[SiH2]/N=C(/C)C=N → CC1=CN[SiH](C)N1

Reactant (Å):
C -0.068 1.431 -2.186
Si 1.126 0.298 -1.325
N 0.255 -0.937 -0.447
C -0.214 -0.942 0.729
C -0.924 -2.142 1.293
C -0.123 0.224 1.668
N 0.022 1.399 1.201
H -0.786 0.851 -2.766
H -0.608 2.036 -1.462
H 0.462 2.090 -2.874
H 2.115 1.028 -0.504
H 1.893 -0.452 -2.342
H -0.408 -2.504 2.184
H -0.960 -2.931 0.549
H -1.938 -1.876 1.595
H -0.204 0.006 2.735
H 0.073 2.086 1.950

Transition state (Å), 1.52 eV above it:
C 0.435 2.228 -1.770
Si 0.759 0.673 -0.757
N 0.602 -1.086 -0.390
C -0.119 -1.298 0.707
C -0.643 -2.650 1.088
C -0.462 -0.126 1.406
N -0.153 0.999 0.770
H -0.628 2.440 -1.891
H 0.926 3.089 -1.305
H 0.870 2.115 -2.765
H 2.247 0.755 -0.643
H -0.371 -0.259 -1.512
H -0.932 -2.682 2.138
H 0.112 -3.411 0.907
H -1.520 -2.899 0.487
H -1.006 -0.098 2.341
H -0.407 1.877 1.192

Product (Å), at -1.66 eV:
C 0.346 2.013 -1.842
Si 0.926 0.880 -0.495
N 0.288 -0.725 -0.539
C -0.376 -1.051 0.667
C -0.973 -2.402 0.839
C -0.410 -0.026 1.532
N 0.217 1.150 1.053
H -0.741 2.011 -1.911
H 0.681 3.034 -1.651
H 0.759 1.712 -2.807
H 2.412 0.942 -0.516
H 0.501 -1.477 -1.168
H -1.433 -2.487 1.820
H -0.215 -3.183 0.749
H -1.736 -2.596 0.082
H -0.895 -0.032 2.492
H 0.360 1.903 1.697

Bond lengths, start to saddle to product (Å; atoms in order): Si2-H12 1.48, 1.65, 2.49; Si2-N7 2.97, 1.81, 1.72; N3-H12 2.55, 1.70, 1.00


COOC.C[S-] → COCO.C[S-]

Reactant (Å):
C -0.097 0.337 -0.982
O -0.622 -0.699 -0.167
O -1.817 -1.201 -0.840
C -2.893 -0.674 -0.103
H 0.770 0.751 -0.451
H 0.210 -0.060 -1.950
H -0.836 1.128 -1.120
H -2.913 0.416 -0.153
H -2.841 -0.988 0.940
H -3.793 -1.079 -0.566
C 3.016 0.278 1.137
S 2.814 1.921 0.364
H 2.145 -0.364 0.965
H 3.145 0.362 2.220
H 3.888 -0.247 0.741

Transition state (Å), 0.50 eV above it:
C -0.004 0.448 -0.846
O -0.212 -0.622 -0.105
O -1.719 -1.512 -0.743
C -2.723 -0.756 -0.172
H 0.978 1.049 -0.367
H 0.304 0.257 -1.884
H -0.773 1.235 -0.783
H -2.598 0.321 -0.363
H -2.811 -0.904 0.913
H -3.676 -1.049 -0.637
C 2.706 0.166 1.064
S 2.484 1.780 0.274
H 1.812 -0.446 0.886
H 2.837 0.272 2.141
H 3.570 -0.359 0.655

Product (Å), at -3.25 eV:
C -0.540 -0.907 -1.355
O -0.399 -1.409 -0.080
O -1.823 -0.358 -1.615
C -2.047 0.811 -0.853
H -0.010 -0.676 0.481
H -0.447 -1.723 -2.073
H 0.216 -0.134 -1.539
H -1.302 1.579 -1.083
H -1.993 0.607 0.218
H -3.040 1.172 -1.110
C 2.420 0.122 1.842
S 0.889 0.992 1.357
H 2.297 -0.961 1.771
H 2.696 0.360 2.871
H 3.256 0.406 1.199

Changing bonds at start, saddle and product (Å; atoms numbered as listed): C1-H5 1.10, 1.25, 1.93; O2-O3 1.46, 1.86, 2.34; C1-O3 2.31, 2.61, 1.42; O2-H5 2.03, 2.07, 1.00